Computed reactions, easiest found (gas phase, no zero-point energy; reactants and products apart; from a machine-learned potential)

From CN(C)/C=C/c1ccc(Cl)cc1.S

| product | reaction energy (eV) | barrier (eV) | kind |
|---|---|---|---|
| CN(C)C(S)Cc1ccc(Cl)cc1 | -0.59 ± 0.04 | 1.06 ± 0.04 | addition |
| CN(C)C(S)/C=C1\C=CC(Cl)=CC1 | 0.74 ± 0.04 | 2.01 ± 0.04 | addition |
| CN(C)/C=C/C1=CCC(S)(Cl)C=C1 | 0.61 ± 0.04 | 2.63 ± 0.10 | addition |
| CN(C)/C=C/[C@H]1C=CC(Cl)=C[C@@H]1S | 0.71 ± 0.04 | 2.75 ± 0.04 | addition |

From CC#C/C=C/N(C)C.S

| product | reaction energy (eV) | barrier (eV) | kind |
|---|---|---|---|
| CC=C=CC(S)N(C)C | -0.50 ± 0.03 | 1.08 ± 0.03 | addition |
| CC#CCC(S)N(C)C | -0.58 ± 0.03 | 1.11 ± 0.03 | addition |
| CC(S)=C=CCN(C)C | -0.50 ± 0.03 | 2.11 ± 0.03 | addition |
| CC#CC(S)CN(C)C | -0.49 ± 0.03 | 2.57 ± 0.09 | addition |

From CN(C)/C=C/B(O)O.S

| product | reaction energy (eV) | barrier (eV) | kind |
|---|---|---|---|
| CN(C)C(S)CB(O)O | -0.48 ± 0.03 | 1.11 ± 0.03 | addition |

From CN(C)/C=C/c1ccc(C(F)(F)F)cc1.S

| product | reaction energy (eV) | barrier (eV) | kind |
|---|---|---|---|
| CN(C)C(S)Cc1ccc(C(F)(F)F)cc1 | -0.59 ± 0.05 | 1.17 ± 0.05 | addition |
| CN(C)C(S)/C=C1/C=CC(C(F)(F)F)=CC1 | 0.66 ± 0.05 | 1.50 ± 0.05 | addition |
| CN(C)CC(S)c1ccc(C(F)(F)F)cc1 | -0.40 ± 0.05 | 2.24 ± 0.05 | addition |
| CN(C)/C=C/C1=CC=C(C(F)(F)F)C(S)C1 | 0.38 ± 0.05 | 2.30 ± 0.05 | addition |

From CN(C)/C=C/OC(F)(F)F.S

| product | reaction energy (eV) | barrier (eV) | kind |
|---|---|---|---|
| CN(C)C(S)COC(F)(F)F | -0.79 ± 0.03 | 1.04 ± 0.03 | addition |
| CN(C)CC(S)OC(F)(F)F | -0.77 ± 0.03 | 2.36 ± 0.03 | addition |
| CN(C)/C=C/S.OC(F)(F)F | -0.41 ± 0.03 | 3.16 ± 0.03 |  |

From COc1ccc(/C=C/N(C)C)cc1.S

| product | reaction energy (eV) | barrier (eV) | kind |
|---|---|---|---|
| COc1ccc(CC(S)N(C)C)cc1 | -0.65 ± 0.04 | 1.05 ± 0.04 | addition |
| CO[C@@]1(S)C=C[C@@H](/C=C/N(C)C)C=C1 | 0.92 ± 0.04 | 2.13 ± 0.04 | addition |
| COc1ccc(C(S)CN(C)C)cc1 | -0.56 ± 0.04 | 2.25 ± 0.10 | addition |

From CN(C)/C=C/[SiH3].S

| product | reaction energy (eV) | barrier (eV) | kind |
|---|---|---|---|
| CN(C)C(S)C[SiH3] | -0.67 ± 0.02 | 1.01 ± 0.02 | addition |
| CN(C)CC([SiH3])S | -0.51 ± 0.02 | 2.52 ± 0.02 | addition |
| CN/C=C/[SiH3].CS | -0.08 ± 0.02 | 2.98 ± 0.02 |  |
| CN(/C=C/[SiH3])CS.[H][H] | 0.59 ± 0.02 | 3.20 ± 0.02 |  |

From CC(=O)N/C=C/N(C)C.S

| product | reaction energy (eV) | barrier (eV) | kind |
|---|---|---|---|
| CN(C)/C=C/NC(C)(O)S | 0.30 ± 0.03 | 1.21 ± 0.03 | addition |